Isomers by computed energy, kcal/mol (gas phase, no zero-point energy; best shapes found; machine-learned potential)

isomer,energy
CNOC1OC(=O)OC1=N,0.0
CNOC(C#N)OC(=O)O,4.0 ± 0.7
CNOC(=O)C(=N)OC=O,5.9 ± 0.7
CNOc1oc(=O)oc1N,15.2 ± 0.7
C[NH2+]Oc1oc(=O)oc1[NH-],56.8 ± 0.7

isomer,energy
CS(=O)(=O)N1C=CCC1,0.0
CS(=O)(=O)N1CC=CC1,2.1 ± 0.6
C=S(=O)([O-])[N+]1=CCCC1,30.2 ± 0.6
C=S(=O)([O-])[NH+]1C=CCC1,34.7 ± 0.6
C=S(=O)(O)N1C=CCC1,49.3 ± 0.6

isomer,energy
O=C1CC(=O)NC(=O)N1,0.0
O=c1cc(O)[nH]c(=O)[nH]1,9.2 ± 0.6
O=C1CC(O)=NC(=O)N1,13.7 ± 0.6
O=C1CC(=O)NC(O)=N1,18.4 ± 0.6
CC(=O)NC(=O)N=C=O,20.2 ± 0.6
N=C1CC(=O)NC(=O)O1,21.3 ± 0.6
N=C(O)CC(=O)N=C=O,34.1 ± 0.6
NC(=O)NC(=O)C=C=O,34.6 ± 0.6
N=C(O)NC(=O)C=C=O,44.2 ± 0.6

isomer,energy
C[C@@H]1C=N[Si@@](C)(O)C1,0.0
C[C@H](C#N)C[Si@H](C)O,15.3 ± 0.6
C[C@H]1C[Si@H](C)OC1=N,17.1 ± 0.6
C[C@H]1C[Si@@H](O)CC1=N,20.6 ± 0.6
CC(C)C#[N+][SiH](C)[O-],40.4 ± 0.6

isomer,energy
CS(=O)(=O)CC(O)COO,0.0
C=S(=O)(O)CC(O)COO,46.5 ± 0.7
CS1(=O)(O)CC(COO)O1,50.1 ± 0.7

isomer,energy
CP(C)(=O)CC(O)CCN,0.0
CP1(C)(O)CC(CCN)O1,24.9 ± 0.7
CP(C)(O)=CC(O)CCN,32.4 ± 0.7

isomer,energy
C=C1NCC1(C#N)C1CC1,0.0
C#CC(C#N)(CN)CC=C,6.0 ± 0.7
C#CC(C#N)(CN)C1CC1,10.8 ± 0.7

isomer,energy
C=C/N=C(\C=C=C=S)C(C)N,0.0
C/C=N/C(=C=C=C=S)C(C)N,2.3 ± 0.8
C[C@H]1N=C([C@H](C)N)C#CC1=S,13.3 ± 0.8
C[C@H](N)C1=C=C(C#[S+])[C@H](C)[N-]1,19.3 ± 0.8
C[C@H]1[N-]C([C@H](C)N)=C=C1C#[S+],22.0 ± 2.1

isomer,energy
CBSC/C=C(\C)F,0.0
CB[C@H]1CS[C@@]1(C)F,18.2 ± 0.6
CB[C@](C)(F)[C@H]1CS1,23.0 ± 0.6
C=C(F)C(BC)CS,24.3 ± 0.6

isomer,energy
C[C@H](O)C[C@@H]1PNC1=O,0.0
C[C@H](O)C[C@H]1PNC1=O,1.1 ± 0.7
CC(O)CC(=C=O)PN,14.0 ± 0.7
CC(O)CC1=[PH]2NC12O,22.4 ± 0.7
CC(O)CC(=P)C(=N)O,22.6 ± 0.7
C[C@H](O)C[C@@H]1[P-][NH+]=C1O,43.5 ± 0.7